Isomers, calculated energies in kcal/mol (gas phase, electronic energies; best shapes found; ±0.5 kcal/mol)

[C-]#[N+]C/C(F)=C\C < C=CC1(F)N=C1C < C/C=C(/F)C1=NC1 < C=C/C(F)=C1/CN1 < C=N[C]/C(F)=C\C < CC/C(F)=C1C=N\1
0.0, 6.6, 15.1, 21.1, 27.6, 30.9